Calculated reaction path (gas phase, electronic energies; from a machine-learned potential, ±0.8 kcal/mol)

N/C([O-])=C/COc1ccccc1 → [NH-]/C(O)=C/COc1ccccc1 ([1,3] hydrogen shift)

Reactant (Å):
C -1.4 1.1 1.3
C -1.4 -0.3 1.6
C -0.4 1.9 1.7
O 0.8 1.6 2.1
O -1.4 -1.2 0.4
C -0.3 -1.2 -0.4
C -0.4 -2.0 -1.6
C 0.7 -2.0 -2.5
C 1.9 -1.3 -2.2
C 2.0 -0.6 -1.1
C 0.9 -0.5 -0.2
H -2.4 1.5 1.0
H -2.3 -0.7 2.1
H -0.5 -0.6 2.2
H -1.3 -2.5 -1.8
H 0.6 -2.6 -3.4
H 2.7 -1.4 -2.9
H 2.9 -0.0 -0.8
H 1.0 0.1 0.7
N -0.6 3.3 1.5
H -1.1 3.5 0.7
H 0.4 3.8 1.4

Transition state (Å), 39 kcal/mol above it:
C -1.5 1.1 1.3
C -1.3 -0.3 1.6
C -0.6 2.0 1.6
O 0.6 1.7 2.1
O -1.3 -1.2 0.4
C -0.3 -1.2 -0.4
C -0.4 -2.0 -1.6
C 0.7 -2.0 -2.5
C 1.9 -1.3 -2.3
C 1.9 -0.5 -1.1
C 0.9 -0.4 -0.2
H -2.5 1.4 0.9
H -2.2 -0.8 2.1
H -0.4 -0.5 2.1
H -1.3 -2.5 -1.8
H 0.6 -2.7 -3.4
H 2.7 -1.3 -3.0
H 2.8 0.1 -1.0
H 1.0 0.2 0.6
N -0.5 3.4 1.5
H -1.0 3.7 0.6
H 0.7 3.0 1.9

Product (Å), at +16 kcal/mol:
C -1.5 1.1 1.3
C -1.3 -0.3 1.6
C -0.6 2.1 1.5
O 0.6 1.7 2.2
O -1.3 -1.2 0.4
C -0.2 -1.2 -0.5
C -0.3 -2.0 -1.6
C 0.7 -2.0 -2.5
C 1.9 -1.3 -2.3
C 2.0 -0.5 -1.2
C 0.9 -0.4 -0.2
H -2.5 1.4 0.9
H -2.2 -0.8 2.1
H -0.4 -0.5 2.1
H -1.2 -2.5 -1.8
H 0.7 -2.6 -3.4
H 2.7 -1.3 -3.0
H 2.8 0.2 -1.0
H 1.0 0.3 0.6
N -0.6 3.4 1.3
H -1.5 3.7 0.9
H 1.0 2.5 2.2

Changing bonds at start, saddle and product (Å; atoms numbered as listed): N20-H22 1.01, 1.34, 2.09; O4-H22 2.35, 1.25, 0.96